Calculated reactions, lowest barriers found (electronic energies, gas phase; products apart; closed-shell steps only; from a machine-learned potential)

**O=[N+]([O-])[C@@H]1C=C[C@@H](C2CCC2)C=C1**
- O=NO[C@H]1C=CC=C[C@@H]1C1CCC1: Ea = 37 ± 1 kcal/mol; energy change 1 ± 1 kcal/mol  ([2,3] sigmatropic shift)
- [O-][N+](O)=C1C=CC(C2CCC2)C=C1: Ea = 62 ± 1 kcal/mol; energy change 1 ± 1 kcal/mol  ([1,3] hydrogen shift)
**CO[C@@H]1C=C[C@H](CN)C=C1**
- C=O.NCC1C=CC=CC1: Ea = 46 ± 1 kcal/mol; energy change 9 ± 1 kcal/mol  (loss of formaldehyde)
- C=N.COC1C=CC=CC1: Ea = 46 ± 1 kcal/mol; energy change 22 ± 1 kcal/mol
- CO[C@H]1[C@H]2C=C(CN)C[C@H]21: Ea = 58 ± 1 kcal/mol; energy change 10 ± 1 kcal/mol
- COC1=C[C@@H]2[C@H](C1)[C@@H]2CN: Ea = 64 ± 1 kcal/mol; energy change 6 ± 1 kcal/mol
- CO[C@H]1C=C[C@H]2CN[C@H]2C1: Ea = 78 ± 1 kcal/mol; energy change 9 ± 1 kcal/mol
**Cc1ccc([C@@H]2C=C[C@H](B(O)O)C=C2)cc1**
- Cc1ccc([C@H]2[C@H]3C=C(B(O)O)C[C@H]32)cc1: Ea = 61 ± 1 kcal/mol; energy change 8 ± 1 kcal/mol
**O=[N+]([O-])[C@@H]1C=C[C@H](B(O)O)C=C1**
- O=NOB(O)O.c1ccccc1: Ea = 32 ± 1 kcal/mol; energy change -30 ± 1 kcal/mol
**C#CC[C@@H]1C=C[C@H](c2ccncc2)C=C1**
- C=C=C[C@H]1C=CC=C[C@H]1c1ccncc1: Ea = 39 ± 1 kcal/mol; energy change -1 ± 1 kcal/mol  ([3,3] sigmatropic shift)
**O=C(O)C[C@@H]1C=C[C@H](Cl)C=C1**
- O=C(O)CC1=CC=CC(Cl)C1: Ea = 57 ± 1 kcal/mol; energy change -3 ± 1 kcal/mol
- O=C(O)CC1=C[C@H]2[C@@H](Cl)[C@H]2C1: Ea = 57 ± 1 kcal/mol; energy change 12 ± 1 kcal/mol
- C=C(O)O[C@H]1C=CC=C[C@H]1Cl: Ea = 58 ± 1 kcal/mol; energy change 35 ± 1 kcal/mol  ([3,3] sigmatropic shift)
- O=C1C[C@H]2C=C[C@@H](Cl)C[C@H]2O1: Ea = 64 ± 1 kcal/mol; energy change -6 ± 1 kcal/mol
- O=C1C[C@H]2C=C[C@@H](Cl)[C@H](C2)O1: Ea = 75 ± 1 kcal/mol; energy change -1 ± 1 kcal/mol
- C[C@@H]1C=C[C@H](Cl)C=C1.O=C=O: Ea = 76 ± 1 kcal/mol; energy change -5 ± 1 kcal/mol  (loss of carbon dioxide)
**C#CC[C@@H]1C=C[C@H]([SiH3])C=C1**
- C=C=C[C@H]1C=CC=C[C@H]1[SiH3]: Ea = 40 ± 1 kcal/mol; energy change 1 ± 1 kcal/mol  ([3,3] sigmatropic shift)
- C#CC[C@H]1[C@H]2C=C([SiH3])C[C@H]21: Ea = 61 ± 1 kcal/mol; energy change 10 ± 1 kcal/mol
- [SiH3][C@H]1C=C[C@H]2C=C=C[C@H]2C1: Ea = 76 ± 2 kcal/mol; energy change 34 ± 2 kcal/mol
- C=C=C.[SiH3]C1C=C=CC=C1: Ea = 82 ± 1 kcal/mol; energy change 64 ± 1 kcal/mol
**NC[C@@H]1C=C[C@H](CCO)C=C1**
- C=N.OCCC1C=CC=CC1: Ea = 51 ± 1 kcal/mol; energy change 24 ± 1 kcal/mol
- OCC[C@H]1C=C[C@H]2CN[C@H]2C1: Ea = 78 ± 1 kcal/mol; energy change 11 ± 1 kcal/mol
- C=O.C[C@@H]1C=C[C@H](CN)C=C1: Ea = 95 ± 1 kcal/mol; energy change 18 ± 1 kcal/mol  (loss of formaldehyde)